Calculated barriers (gas phase, no zero-point energy; closed-shell steps only; machine-learned potential)

Reactions of C=CC(C)/N=C(/C)SC

| product | barrier (kJ/mol) | kind |
|---|---|---|
| C=C=NC(C)C=C.CS | 257 ± 3 | loss of methanethiol |
| C=CC(C)NC(=C)SC | 267 ± 3 | [1,3] hydrogen shift |
| CS/C(C)=N\C1(C)CC1 | 275 ± 3 |  |
| C.C=C/C(C)=N/C(C)=S | 276 ± 3 | loss of methane |
| C#C.C/C=N/C(C)SC | 310 ± 3 | loss of acetylene |
| C=C[C-](C)/[NH+]=C(/C)SC | 319 ± 3 | [1,2] hydrogen shift |
| CSC1(C)CCC(C)=N1 | 326 ± 9 |  |
| C=C.C=C(/N=C/C)SC | 369 ± 3 | loss of ethylene |

Reactions of C/C(N)=C(C)\C(C#N)=C\Br

| product | barrier (kJ/mol) | kind |
|---|---|---|
| CC1=C(C#N)[C@H](Br)[C@@]1(C)N | 118 ± 3 | ring closure (ring of 4) |
| C=C(N)/C(C)=C(/C#N)CBr | 145 ± 3 | [1,5] hydrogen shift |